[1,6] hydrogen shift, calculated barrier and reaction energy (electronic energies, gas phase; closed-shell steps only)

barrier, reaction energy in kJ/mol
C=C(F)SC#CCC → CC=C=[C-]/[S+]=C(\C)F: 204 ± 2, 157 ± 2
C=C1SC=C1C#CS → CC1=[S+]C=C1C#C[S-]: 213 ± 2, 114 ± 12
C=C(P)/C(=C\OC)OC → C=[O+][CH-]/C(OC)=C(\C)P: 244 ± 3, 169 ± 9
CO/C(C)=C\C=C=N → C=C(/C=C\[C]N)OC: 264 ± 3, 115 ± 2